Calculated relative energies of isomers, kJ/mol (gas phase, no zero-point energy; best shapes found; from a machine-learned potential)

O=C1C=CC(Cl)=C1 < O=C1C=C=C(Cl)C1 < OC1=C=CC(Cl)=C1 ≈ OC1=CC(Cl)=C=C1 < C#C/C(Cl)=C\[C]O
0, 224 ± 9, 291 ± 9, 291 ± 9, 344 ± 9

F[C@@H](CP)[C@H]1CCC=N1 < N[C@@H]1CC=C[C@]1(F)CP < N=CCC/C=C(\F)CP < N=CCCCC1(F)CP1 < N/C=C/C/C=C(\F)CP
0, 10 ± 3, 67 ± 3, 70 ± 3, 71 ± 3

C=C1CC2=C1N=CC(=C)C2C < C=C1C=N[C@@]23C(=C)[C@@H]2[C@H]3[C@@H]1C < C=C1C=N[C@@]23C(=C)[C@@H]2[C@H]3[C@H]1C
0, 106 ± 3, 110 ± 3

C=C1NC(=S)SC1O < C=C(C=O)NC(=S)S < C=C(C=O)N=C(S)S < O=C=C1CSC(S)N1 < C/C(C=O)=[NH+]\C(=S)[S-] < C=C(C=O)[NH2+]C(=S)[S-]
0, 35 ± 2, 94 ± 2, 108 ± 2, 116 ± 3, 134 ± 2

O=C1N=C(S)OC1C(O)=S < O=C(S)[C@H]1O[C@@H]2SN2C1=O < O=C1[C@@H](C(O)=S)O[C@@H]2SN12 < O=C1/C(=C(/O)S)OC2SN12
0, 126 ± 3, 137 ± 3, 153 ± 3

C=C(C#N)C(N)F < N#CC(F)CC=N < N#C[C@@]1(F)C[C@H]1N < N=C=C(F)CC=N < N=C1N[C@@H]2C[C@]12F < N#C[C@@]1(F)[CH-][C@H]1[NH3+]
0, 29 ± 2, 80 ± 2, 157 ± 2, 163 ± 2, 326 ± 2